Calculated reactions (gas phase, no zero-point energy; relative to separate molecules; closed-shell steps only)

reaction, barrier (kcal/mol)
CC(=[NH2+])C(C)=O -> CC(=N)C(C)=[OH+] | 17.6 ± 0.4
CC(=[NH2+])C(C)=O -> C=C(N)C(C)=[OH+] | 40.1 ± 0.5
CC(=[NH2+])C(C)=O -> CC(=O)CC=[NH2+] | 62.8 ± 0.5
CC(=[NH2+])C(C)=O -> C=C(O)C(C)=[NH2+] | 71.1 ± 0.5
CP(C)C(C)([OH2+])C(C)(C)O -> CP(C)C(C)(O)C(C)(C)[OH2+] | 2.1 ± 0.7
CCOC1(C)C=NC1=N -> CCO/C(C)=C/N=C=N | 34.1 ± 0.6
CCOC1(C)C=NC1=N -> CCOC(C)(C#N)C=N | 73.5 ± 0.7
CCOC1(C)C=NC1=N -> CCOC(C)/C=N\C#N | 80.0 ± 0.7
C=C=C=C.C=CC[SiH2]C -> C[SiH2]CC1CC#CCC1 | 31.8 ± 0.6
C=C=C=C.C=CC[SiH2]C -> C=C=C1CCC1C[SiH2]C | 33.0 ± 2.1
C=C=C=C.C=CC[SiH2]C -> C=CC(=C)C[C@H]1C[Si@H]1C | 49.3 ± 0.6
C=C=C=C.C=CC[SiH2]C -> C=C=C(C)[SiH](C)CC=C | 54.5 ± 0.7
CSC#CC(F)(F)C#N -> CSC(F)=C=C(F)C#N | 63.8 ± 0.6
CSC#CC(F)(F)C#N -> CC1=C(C(F)(F)C#N)S1 | 64.2 ± 0.6
CSC#CC(F)(F)C#N -> CC(=C=S)C(F)(F)C#N | 64.5 ± 0.6
CSC#CC(F)(F)C#N -> C[N+]#CC(F)(F)C#C[S-] | 78.4 ± 0.7
C=C=CC(C)(C)C(N)CC -> C/C=C\N.C=CC=C(C)C | 52.4 ± 0.7
C=C=CC(C)(C)C(N)CC -> C=C=CC(C)(C)/C=C/C.N | 77.5 ± 0.7
C=C=CC(C)(C)C(N)CC -> C=C=CC(C)C.CCC=N | 99.1 ± 0.7
C=C=CC(C)(C)C(N)CC -> C=C=CC(C)(C)C=N.CC | 102.5 ± 0.7